Partners for C[Si](C)(Cl)CC=O: lowest computed barriers found (gas phase, electronic energies; reactants and products apart; ±0.8 kcal/mol)

| partner | products | barrier (kcal/mol) | reaction energy (kcal/mol) |
|---|---|---|---|
| hydrogen bromide | C[Si](C)(Cl)CC(O)Br | 8.5 | -10.4 |
| nitrone | CN1COC(C[Si](C)(C)Cl)O1 | 8.8 | -18.5 |
| acetic acid | CC(=O)OC(O)C[Si](C)(C)Cl | 9.9 | -11.7 |
| methylborane | CBCl.C[SiH](C)CC=O | 16.3 | +2.1 |
| dimethylamine | CN(C)C(O)C[Si](C)(C)Cl | 22.8 | -12.4 |
| water | C[Si](C)(O)CC=O.Cl | 25.5 | +3.0 |
| 1-methoxybutadiene | CO[C@H]1C=CC[C@H](C[Si](C)(C)Cl)O1 | 26.2 | -26.1 |
| ammonia | C[Si](C)(Cl)CC(N)O | 32.0 | -9.0 |
| methyl vinyl ether | COC(C)O/C=C\[Si](C)(C)Cl | 32.9 | -12.6 |
| hydrogen cyanide | C[Si](C)(Cl)/C=C\OC=N | 37.2 | -1.3 |
| silane | C[Si](C)(Cl)CCO[SiH3] | 38.2 | -38.7 |
| pyridine | C[Si](C)(Cl)C[C@H]1O[C@H]2C=C[C@@H]1N=C2 | 39.4 | +17.9 |
| 2-methoxybutadiene | CO/C(C)=C/CC(=O)C[Si](C)(C)Cl | 40.2 | -29.4 |
| boron trifluoride | CB(F)F.C[Si](F)(Cl)CC=O | 48.5 | -4.1 |
| N,N-dimethylvinylamine | CN(C)CCO/C=C\[Si](C)(C)Cl | 48.8 | -0.5 |